Easiest reactions found, calculated (electronic energies, gas phase; relative to separate molecules; closed-shell steps only; machine-learned potential, ±0.03 eV)

# CCC(C)Cl.N/C(=C\F)CS

| product | barrier (eV) | reaction energy (eV) | kind |
|---|---|---|---|
| CC[C@@](C)(Cl)[C@@](N)(CF)CS | 2.96 | -0.67 | addition |
| C[C@@H]([C@H](C)Cl)[C@@H](F)[C-]([NH3+])CS | 3.40 | +1.47 | addition |
| C[C@@H]([C@@H](F)[C@H](N)CS)[C@@H](C)Cl | 4.24 | -0.72 | addition |